Ring closure (ring of 4), calculated barrier (gas phase, no zero-point energy; closed-shell steps only; ±0.6 kcal/mol)

barrier in kcal/mol
- C=C(C)/C=C(/Br)C=O → CC1=CC(Br)(C=O)C1: 30.9
- C=C(N)/C(S)=C(\C)CNC → CNCC1(C)CC(N)=C1S: 38.4
- C=C(F)C(=C)/C(Br)=C/CC → CC/C=C(\Br)C1=C(F)CC1: 42.1
- C=C(C)/C(N)=C\F → CC1=C(N)C(F)C1: 45.5
- C=C/C=C(\CCl)C(C)C → CC(C)C1(CCl)C=CC1: 46.0
- CO/C=C\C(N)=C/N → CO[C@@H]1C=C(N)[C@H]1N: 58.3